Computed activation energies (gas phase, no zero-point energy; relative to separate molecules; closed-shell steps only; machine-learned potential)

reaction, barrier (eV)
C#CC1NN1.OC(O)=C1CO1 >> C=C(C1NN1)C1(C(=O)O)CO1  0.83 ± 0.04
OC1=CCCN=C1OP >> OC1=C(OP)N=CCC1  2.18 ± 0.03
OC1=CCCN=C1OP >> OC1=C(OP)NCC=C1  2.56 ± 0.03
OC1=CCCN=C1OP >> O=C1CCCN=C1OP  2.91 ± 0.03
OC1=CCCN=C1OP >> O[C@H]1[C@@H]2CC=N[C@]12OP  3.26 ± 0.03
OC1=CCCN=C1OP >> O[C@]12C=CCN1[C@@H]2OP  3.64 ± 0.03
OC1=CCCN=C1OP >> [OH2+]C1=C2[N-]CCC1PO2  4.60 ± 0.03
CSN1CCC(N)=C1CN >> C=S.NCC1=NCCC1N  1.57 ± 0.03
CSN1CCC(N)=C1CN >> C=C1C(=N)CCN1SC.N  1.89 ± 0.03
CSN1CCC(N)=C1CN >> CCN(SC)C(=C=N)CN  4.69 ± 0.03
C/C=C(\C)C1(C)C=C1C >> C=C=CC(C)/C(C)=C/C  2.79 ± 0.09
C=C/C=C(\C)S.C[Si]1(C)C=C1 >> C[C@]1(S)C=CC[C@H]2[C@@H]1[Si]2(C)C  1.13 ± 0.03
C=C/C=C(\C)S.C[Si]1(C)C=C1 >> C=C[C@H](C(=C)S)[C@@H]1C[Si]1(C)C  1.60 ± 0.03
C=C/C=C(\C)S.C[Si]1(C)C=C1 >> CC(S)=C=CCC1C[Si]1(C)C  1.60 ± 0.03
C=C/C=C(\C)S.C[Si]1(C)C=C1 >> C=C=C[C@](C)(S)[C@@H]1C[Si]1(C)C  1.92 ± 0.03
C=C/C=C(\C)S.C[Si]1(C)C=C1 >> C/C(S)=C\C1C=C[Si](C)(C)C1  1.97 ± 0.04
CC(C)C(=S)C=O >> CC(C)=C1SC1O  2.17 ± 0.02
CC(C)C(=S)C=O >> CC(C)[C]S.[C-]#[O+]  2.70 ± 0.02
CC(C)C(=S)C=O >> CC(C)=C(S)C=O  2.75 ± 0.02